Calculated reactions (electronic energies, gas phase; products apart, ions in contact; closed-shell steps only)

CN(N)/C(=[CH:1]/C)[NH:2]C → CN(N)/C([CH2:1]C)=[N:2]\C ([1,3] hydrogen shift): broken N2–H3; formed C1–H3; reaction energy -3.7 ± 0.6 kcal/mol, activation energy 55.2 ± 0.6 kcal/mol

CN/C(=[CH:1]\C)[N:2](N)[CH3:3] → CN/C([CH:1](C)[CH3:3])=[N:2]\N ([1,3] shift of a group): broken N2–C3; formed C1–C3; reaction energy -20.3 ± 0.6 kcal/mol, activation energy 72.6 ± 0.6 kcal/mol

C/C=C(\NC)[N:1]([CH3:2])[NH2:3] → C/C=C(\NC)[N:1]=[CH2:2].[NH3:3] (loss of ammonia): broken N1–N3, C2–H4; formed N3–H4; reaction energy -8.2 ± 0.6 kcal/mol, activation energy 77.0 ± 0.6 kcal/mol

ClC(CC[NH2:1])[SiH3:2] → ClC1CC[NH:1][SiH2:2]1.[H:3][H:4] (loss of hydrogen): broken N1–H3, Si2–H4; formed N1–Si2, H3–H4; reaction energy 0.4 ± 0.4 kcal/mol, activation energy 49.3 ± 0.5 kcal/mol

NCC[CH:1]([SiH3:2])[Cl:3] → NCC[CH2:1][SiH2:2][Cl:3] (rearrangement): broken C1–Cl3, Si2–H4; formed C1–H4, Si2–Cl3; reaction energy -38.1 ± 0.4 kcal/mol, activation energy 52.0 ± 0.4 kcal/mol

NC[CH2:1][CH:2]([SiH3])[Cl:3] → NC/[CH:1]=[CH:2]/[SiH3].[ClH:3] (loss of hydrogen chloride): broken C1–H4, C2–Cl3; formed Cl3–H4; reaction energy 16.9 ± 0.4 kcal/mol, activation energy 54.4 ± 0.4 kcal/mol

Cl[CH:2](CC[NH2:1])[SiH3:3] → Cl[CH2:2]CC[NH:1][SiH3:3] (rearrangement): broken N1–H4, C2–Si3; formed N1–Si3, C2–H4; reaction energy -13.1 ± 0.4 kcal/mol, activation energy 56.6 ± 0.4 kcal/mol

NCC[CH:1]([SiH3:2])[Cl:3] → NCC[CH:1]=[SiH2:2].[ClH:3] (loss of hydrogen chloride): broken C1–Cl3, Si2–H4; formed Cl3–H4; reaction energy 37.4 ± 0.4 kcal/mol, activation energy 72.9 ± 0.5 kcal/mol

[SiH3]C(Cl)[CH2:3][CH2:2][NH2:1] → [NH:1]=[CH2:2].[SiH3]C(Cl)[CH3:3] (fragmentation): broken N1–H4, C2–C3; formed C3–H4; reaction energy 22.7 ± 0.4 kcal/mol, activation energy 106.7 ± 0.5 kcal/mol

COC1=C=[N:1][CH2:2][CH2:3][PH:4]1 → COC(C#[N:1])=[PH:4].[CH2:2]=[CH2:3] (retro-[4+2] cycloaddition): broken N1–C2, C3–P4; reaction energy -8.3 ± 0.6 kcal/mol, activation energy 21.3 ± 0.6 kcal/mol

CO[C:1]1=C=N[CH2:2][CH2:3][PH:4]1 → CO[C:1]#CN=[CH2:2].[CH2:3]=[PH:4] (retro-[4+2] cycloaddition): broken C1–P4, C2–C3; reaction energy 44.5 ± 0.6 kcal/mol, activation energy 52.0 ± 0.6 kcal/mol

CO[C:1]1=[C:2]=[N:3]CC[PH:4]1 → CO[C@:1]12[C@H:2]3[N:3]1CC[P:4]23 (rearrangement): broken P4–H5; formed C1–N3, C2–P4, C2–H5; reaction energy -6.7 ± 0.6 kcal/mol, activation energy 61.8 ± 2.1 kcal/mol

C1C(=N[CH3:1])[CH2:2][CH2:3]1 → C(C(N=[CH2:1])=[CH2:2])[CH3:3] (rearrangement): broken C1–H4, C2–C3; formed C3–H4; reaction energy -3.3 ± 0.4 kcal/mol, activation energy 61.4 ± 2.1 kcal/mol

C1C[CH2:2]C1=N[CH3:1] → C1C[CH:2]=C1N=[CH2:1].[H:3][H:4] (loss of hydrogen): broken C1–H3, C2–H4; formed H3–H4; reaction energy 39.2 ± 0.4 kcal/mol, activation energy 68.8 ± 0.4 kcal/mol

C[N:1]=C1CC[CH2:2]1 → C[NH:1]C1=[CH:2]CC1 ([1,3] hydrogen shift): broken C2–H3; formed N1–H3; reaction energy 5.4 ± 0.4 kcal/mol, activation energy 81.5 ± 0.4 kcal/mol

C=C(CCl)[CH:1]([NH2:2])[O:3]SF → C=C(CCl)[CH:1]=[NH:2].FS[OH:3] (fragmentation): broken C1–O3, N2–H4; formed O3–H4; reaction energy 17.4 ± 0.6 kcal/mol, activation energy 33.0 ± 2.2 kcal/mol

C=C(C(N)O[S:2][F:3])[CH2:1]Cl → C=C1[C@H](N)O[S:2][C@H:1]1Cl.[FH:3] (loss of hydrogen fluoride): broken C1–H4, S2–F3; formed C1–S2, F3–H4; reaction energy -4.5 ± 0.6 kcal/mol, activation energy 71.0 ± 2.1 kcal/mol

C=[C:1](CCl)[CH:2](OSF)[NH2:3] → C=[CH:1]CCl.FSO[CH:2]=[NH:3] (fragmentation): broken C1–C2, N3–H4; formed C1–H4; reaction energy 23.0 ± 0.6 kcal/mol, activation energy 110.3 ± 0.6 kcal/mol

C1N[CH2:4][N:3]=[C:2]1[Cl:1] → C([NH+]=[CH2:4])[C:2]#[N:3].[Cl-:1] (loss of chloride): broken Cl1–C2, N3–C4; reaction energy 49.7 ± 0.4 kcal/mol, activation energy 52.6 ± 0.5 kcal/mol

Cl[C:1]1=N[CH2:2][NH:3][CH2:4]1 → Cl[CH:1](N=[CH2:2])[CH:4]=[NH:3] (rearrangement): broken C2–N3, C4–H5; formed C1–H5; reaction energy 14.2 ± 0.4 kcal/mol, activation energy 67.2 ± 0.4 kcal/mol

Cl[C:1]1=N[CH2:2][NH:3]C1 → Cl[C:1]1(N=[CH2:2])C[NH:3]1 ([1,3] shift of a group): broken C2–N3; formed C1–N3; reaction energy 27.0 ± 0.4 kcal/mol, activation energy 70.0 ± 0.4 kcal/mol

ClC1=NC[NH:1][CH2:2]1 → ClC1=NC[NH2+:1][CH-:2]1 ([1,2] hydrogen shift): broken C2–H3; formed N1–H3; reaction energy 39.7 ± 0.4 kcal/mol, activation energy 71.2 ± 0.5 kcal/mol

Cl[C:1]1=NC[NH:2][CH2:3]1 → Cl/[CH:1]=N/C[N:2]=[CH2:3] (rearrangement): broken C1–C3, N2–H4; formed C1–H4; reaction energy 18.7 ± 0.4 kcal/mol, activation energy 79.2 ± 0.4 kcal/mol